Computed reactions and their energies (gas phase, no zero-point energy; closed-shell steps only; ±0.6 kcal/mol)

Reactions of C=C=C1CCNC1(C)C

| product | reaction energy (kcal/mol) | kind |
|---|---|---|
| C=C(C)NCCC#CC | 11.3 |  |
| C=[C-]C1=CC[NH2+]C1(C)C | 57.1 | hydrogen shift |
| C=C=C(CCN)C(=C)C | 11.0 |  |
| C=CC(=C)C(C)(C)N=C | 4.4 |  |
| C=CC12CCN1C2(C)C | 17.8 |  |